Calculated relative energies of isomers, kcal/mol (gas phase, no zero-point energy; best shapes found; from a machine-learned potential)

CN/C=C(\C=O)CO < C/N=C/C(=C\O)CO < C/N=C/C(C=O)CO < CO/C=C(\C=N)CO
0.0, 5.3 ± 0.6, 7.2 ± 0.6, 16.4 ± 0.6

O=C1c2ccccc2O[C@@H]2C[C@H]12 < O=C=C/C=C/Oc1ccccc1 < O=C1C=C[C@@H]2O[C@@]23C=CC=C[C@@H]13 < O=C1C=C=CO[C@@H]2C=CC=C[C@@H]12
0.0, 21.2 ± 0.5, 31.6 ± 0.5, 61.1 ± 0.5

OCCOCB1CCCC1 < C=CB(CC)COC(C)O < C=CB(CC)COCCO < C/C=[B-](\C=[O+]\CCO)CC
0.0, 4.5 ± 0.7, 14.7 ± 0.7, 37.4 ± 0.7

CN[C@@H]1SC[C@@H](C)C1=O < C/N=C/C(=O)C(C)CS < CNCC(=O)C(C)C=S < CN/C=C(\O)C(C)C=S < CN/C=C(/O)C(C)C=S < CN[C-]1[S+]2CC(C)C12O
0.0, 11.1 ± 0.7, 18.4 ± 0.6, 24.0 ± 0.7, 28.3 ± 0.7, 66.7 ± 0.6

C=CC(O)(CC)CBr < C/C=C(/CBr)C(C)O < C=C(CC)OC(C)Br < CC/C(=C/Br)C(C)O < CC[C@@]1(CBr)O[C@@H]1C < CC[C@@]1([C@H](C)Br)CO1
0.0, 0.2 ± 0.6, 1.4 ± 0.6, 1.6 ± 0.6, 7.0 ± 0.6, 9.2 ± 0.6

CC(=O)OCCC(=O)Br < C=CC(O)(Br)OC(C)=O < CC(=O)OC/C=C(/O)Br < C=C(O)OCCC(=O)Br < C=C1OCCC(O)(Br)O1
0.0, 14.7 ± 0.6, 19.5 ± 0.6, 26.3 ± 0.6, 28.5 ± 0.6

CCC(Cl)ON < CCC(N)OCl < CC(Cl)CON
0.0, 1.8 ± 0.4, 4.5 ± 0.4

CCC(CC)CC(C)=N < C=C(N)CC(CC)CC < CCC1CCC[C-]([NH3+])C1 < [CH-]=C([NH3+])CC(CC)CC
0.0, 5.1 ± 0.6, 51.4 ± 0.6, 74.6 ± 0.6

CCN1C(=O)C(=O)C1O < CC/N=C(\O)C(=O)C=O < CCN(C=O)C(O)=C=O < C/C=[N+](C=O)\C(O)=C\[O-]
0.0, 4.7 ± 0.6, 15.4 ± 0.6, 31.9 ± 2.1

C[C@@]12OC=C(O)[C@]1(C)C=NS2 < C=C1OC=C(O)C1(C)/C=N\S < C[C@]1(/C=N\S)C(=O)[C@H]2O[C@]21C < C=C(OC=C=O)C(C)/C=N\S
0.0, 25.4 ± 0.8, 38.4 ± 0.8, 43.3 ± 0.8